[1,2] shift of a group: 10 computed examples (electronic energies, gas phase; closed-shell steps only)

(reaction energy, barrier; kcal/mol)
B/C(F)=N/C(O)CC → CCC(O)[N+]#C[BH2-]F: -30.2 ± 0.6, 6.8 ± 0.6
N/C(C=S)=C\F → N[C]C(F)C=S: +39.9 ± 0.4, 57.4 ± 0.4
N=C=C(Br)N=O → N=C(Br)C#[N+][O-]: -13.4 ± 0.4, 24.8 ± 0.4
CO[C@@H]1OCS[C@@]1(O)Cl → [CH2-][S+]1OC(OC)C1(O)Cl: +43.9 ± 0.6, 64.4 ± 0.6
O=C=C1NCN1 → [O-]C1=C=[NH+]CN1: -29.7 ± 0.4, 32.8 ± 0.4
CN(N=S)C(C)(C)Br → C/N=[N+](\[S-])C(C)(C)Br: +3.5 ± 0.6, 65.1 ± 0.6
CNO[C@@H]1C[C@@H]1C → CC1CC1[NH+](C)[O-]: +11.7 ± 0.5, 65.7 ± 2.1
CC(C)(P)SO → CC(C)=[PH2]SO: +34.6 ± 0.4, 49.6 ± 0.4
CN(N=S)C(C)(C)Br → C/[N+]([S-])=N\C(C)(C)Br: +14.6 ± 0.6, 77.8 ± 0.6
CSC([O-])S(C)(=O)=O → CSOC=S(C)(=O)[O-]: +45.2 ± 0.6, 71.6 ± 0.6